Easiest reactions found, calculated (gas phase, electronic energies; relative to separate molecules; products in contact; closed-shell steps only; ±0.7 kcal/mol)

reaction, barrier, reaction energy (kcal/mol)
CBC.S=C=NCc1ccncc1 -> CB(C)C1C=NCC=C1CN=C=S | 33.6 | -4.6
CBC.S=C=NCc1ccncc1 -> CB(C)N1C=CC(CN=C=S)C=C1 | 34.5 | -37.1
CBC.S=C=NCc1ccncc1 -> CB(C)C1C=C(CN=C=S)CC=N1 | 37.5 | -4.1
NO.OCCN=C=S -> N#C[S-].OCC[NH2+]O | 65.0 | -2.8
CN=C=CC(CCl)=C1CC1 -> C=C1C/C(=N\C)C=C1CCl | 38.7 | -46.1
CN=C=CC(CCl)=C1CC1 -> C=N[C]/C=C(/CCl)C1CC1 | 55.1 | 14.8
CN(C)CN=C=S.CO -> COC(=S)NCN(C)C | 37.3 | -17.9
CN(C)CN=C=S.CO -> CO/C(S)=N\CN(C)C | 41.4 | 1.4
CN(C)CN=C=S.CO -> CN(C)CN(C)C(O)=S | 69.4 | -24.6